Computed barriers and reaction energies (gas phase, electronic energies; products apart; ±2 kJ/mol)

CC[C@:1](P)([OH:2])[O:3][C@H](C)N>>CC(N)[OH:3].CC[C:1](P)=[O:2]
broken C1–O3, O2–H4; formed O3–H4
barrier 199 kJ/mol, energy change 30 kJ/mol

CC[C@@:1](O[C@H](C)N)([OH:2])[PH2:3]>>CC[C:1](OC(C)N)=[O:2].[PH3:3]
broken C1–P3, O2–H4; formed P3–H4
barrier 202 kJ/mol, energy change -30 kJ/mol

CC[C@@:1](O[C@H](C)N)([OH:2])[PH2:3]>>CC[C:1](OC(C)N)=[PH:3].[OH2:2]
broken C1–O2, P3–H4; formed O2–H4
barrier 208 kJ/mol, energy change 30 kJ/mol

CC[C@@:1](O)([PH2:2])[O:3][C@H](C)N>>CC(N)[OH:3].CC[C:1](O)=[PH:2]
broken C1–O3, P2–H4; formed O3–H4
barrier 226 kJ/mol, energy change 51 kJ/mol

CN[C:1](CF)([OH:2])[SH:3]>>CN[C:1](CF)=[O:2].[SH2:3]
broken C1–S3, O2–H4; formed S3–H4
barrier 98 kJ/mol, energy change -34 kJ/mol

C[NH:1][C:2](O)(CF)[SH:3]>>C/[N:1]=[C:2](\O)CF.[SH2:3]
broken N1–H4, C2–S3; formed S3–H4
barrier 126 kJ/mol, energy change 33 kJ/mol

CN[C:1](CF)([OH:2])[SH:3]>>CN[C:1](CF)=[S:3].[OH2:2]
broken C1–O2, S3–H4; formed O2–H4
barrier 142 kJ/mol, energy change -28 kJ/mol

C[NH:1][C:2](S)(CF)[OH:3]>>C[NH2:1].FC[C:2](S)=[O:3]
broken N1–C2, O3–H4; formed N1–H4
barrier 148 kJ/mol, energy change 30 kJ/mol

C[NH:1][C:2](S)(CF)[OH:3]>>C/[N:1]=[C:2](/S)CF.[OH2:3]
broken N1–H4, C2–O3; formed O3–H4
barrier 239 kJ/mol, energy change 52 kJ/mol